Calculated reaction energies (gas phase, electronic energies; relative to the pair in contact; products in contact; ±2 kJ/mol)

# C/N=C/C=O.C=C[O-]
- C=CO.C=N/C=C/[O-]: ΔE = -31 kJ/mol
- C=N/C=C/[O-].CC=O: ΔE = -43 kJ/mol

---

# C/C=N\C.C=C[O-]
- C=CO.C=C[N-]C: ΔE = 48 kJ/mol
- C=C[N-]C.CC=O: ΔE = 30 kJ/mol

---

# C=C[O-].C=NCOC(F)(F)F
- C=COCN=C.[O-]C(F)(F)F: ΔE = -103 kJ/mol
- C=N[CH-]OC(F)(F)F.CC=O: ΔE = 43 kJ/mol